Isomers by computed energy, kcal/mol (gas phase, electronic energies; best shapes found)

CCC1=C(C)OC(Cl)O1  0.0
C/C=C1\OCOC1(C)Cl  2.2 ± 0.6
C=C1OCOC1(Cl)CC  4.2 ± 0.6
C/C=C1/OCOC1(C)Cl  4.4 ± 0.7
CC[C@@]12C[C@]1(Cl)OCO2  23.2 ± 0.6
CCC1=CC1(Cl)OCO  42.8 ± 0.6
[CH2-]/[O+]=C(\CC)CC(=O)Cl  51.2 ± 0.6
CCC1(OCO)C=C1Cl  51.6 ± 0.6

C=C1CCNC1(C)N  0.0
C=NC(C)(N)C(=C)C  14.2 ± 0.6
C=NC1(C)NC1(C)C  20.5 ± 0.6

COC1=C(C)C(=O)OC1  0.0
COC1=COC(=O)C1C  8.9 ± 0.4
CO/C(C=O)=C(\C)C=O  27.7 ± 0.4
CO/C(=C/O)C(C)=C=O  38.6 ± 0.4

BOC(CC(=O)O)OC(C)=O  0.0
CC(=O)/[O+]=C1/CC(O)O[BH2-]O1  15.3 ± 0.8
[BH3-]O/C(CC(=O)O)=[O+]\C(C)=O  39.8 ± 0.8